Computed reactions, easiest found (electronic energies, gas phase; relative to the pair in contact; products in contact; closed-shell steps only)

reactant: CC#[O+].FCC1=CCC1
product: CC(=O)F.[CH2+]C1=CCC1
barrier: 0.31 ± 0.03 eV
reaction energy: -0.22 ± 0.03 eV

reactant: CC#[O+].FCC1=CCC1
product: C/C(F)=[O+]/CC1=CCC1
barrier: 0.37 ± 0.03 eV
reaction energy: -0.39 ± 0.03 eV

reactant: CC#[O+].FCC1=CCC1
product: CC(=[OH+])C1(CF)C=CC1
barrier: 0.51 ± 0.03 eV
reaction energy: -0.74 ± 0.03 eV

reactant: CC#[O+].FCC1=CCC1
product: C=C=[O+][C@@H]1CC[C@H]1CF
barrier: 1.42 ± 0.03 eV
reaction energy: 0.67 ± 0.03 eV

* * *

reactant: CC#[O+].OCC1=CCC1
product: CC(=[OH+])C1(CO)C=CC1
barrier: 0.44 ± 0.02 eV
reaction energy: -1.00 ± 0.02 eV

* * *

reactant: C1=C(c2ccccc2)CC1.[NH4+]
product: N.c1ccc([C+]2CCC2)cc1
barrier: 0.68 ± 0.03 eV
reaction energy: 0.44 ± 0.03 eV

* * *

reactant: C=C(C)C1=CCC1.[NH4+]
product: N.[CH2+]C(C)=C1CCC1
barrier: 0.66 ± 0.03 eV
reaction energy: 0.59 ± 0.02 eV

* * *

reactant: ClC1=CCC1.[N-]=[N+]=[N-]
product: Cl[C@@]12CC[C@@H]1[N-]N=N2
barrier: 1.05 ± 0.02 eV
reaction energy: -0.69 ± 0.03 eV

reactant: ClC1=CCC1.[N-]=[N+]=[N-]
product: [Cl-].[N-]=[N+]=NC1=CCC1
barrier: 1.13 ± 0.02 eV
reaction energy: -0.61 ± 0.02 eV

reactant: ClC1=CCC1.[N-]=[N+]=[N-]
product: C#CCCN=[N+]=[N-].[Cl-]
barrier: 1.84 ± 0.03 eV
reaction energy: -0.37 ± 0.02 eV

* * *

reactant: O=C(O)CC1=CCC1.[N-]=[N+]=[N-]
product: [N-]=[N+]=NC1=CCCC([O-])(O)C1
barrier: 3.30 ± 0.04 eV
reaction energy: -0.01 ± 0.03 eV

reactant: O=C(O)CC1=CCC1.[N-]=[N+]=[N-]
product: N#N.O=C(O)CC1=C[N-]CC1
barrier: 3.48 ± 0.04 eV
reaction energy: -2.02 ± 0.03 eV

* * *

reactant: FC(F)(F)c1ccc(C2=CCC2)cc1.[BH4-]
product: B.FC(F)(F)c1ccc([C-]2CCC2)cc1
barrier: 0.72 ± 0.05 eV
reaction energy: 0.64 ± 0.05 eV

reactant: FC(F)(F)c1ccc(C2=CCC2)cc1.[BH4-]
product: FC(F)(F)c1ccc([C@@]23[BH2-][C@@H]2CC3)cc1.[H][H]
barrier: 2.84 ± 0.05 eV
reaction energy: -0.18 ± 0.05 eV

reactant: FC(F)(F)c1ccc(C2=CCC2)cc1.[BH4-]
product: C1=CCC1.[BH3-]c1ccc(C(F)(F)F)cc1
barrier: 3.48 ± 0.05 eV
reaction energy: -0.34 ± 0.05 eV

* * *

reactant: O=C(O)CC1=CCC1.[Br-]
product: BrCC1=CCC1.O=[C-]O
barrier: 3.00 ± 0.03 eV
reaction energy: 2.91 ± 0.04 eV

reactant: O=C(O)CC1=CCC1.[Br-]
product: O=C(O)C/[C-]=C/CCBr
barrier: 3.78 ± 0.10 eV
reaction energy: 2.22 ± 0.03 eV

reactant: O=C(O)CC1=CCC1.[Br-]
product: [CH-]=C(CCBr)CC(=O)O
barrier: 3.87 ± 0.09 eV
reaction energy: 2.44 ± 0.03 eV

* * *

reactant: C1=CCC1.[Br-]
product: [CH-]=CCCBr
barrier: 2.48 ± 0.02 eV
reaction energy: 2.34 ± 0.02 eV

* * *

reactant: COC1=CCC1.[Br-]
product: CBr.[O-]C1=CCC1
barrier: 1.31 ± 0.02 eV
reaction energy: 1.07 ± 0.02 eV

reactant: COC1=CCC1.[Br-]
product: [CH-]=C(CCBr)OC
barrier: 2.48 ± 0.02 eV
reaction energy: 2.33 ± 0.03 eV

reactant: COC1=CCC1.[Br-]
product: CO/[C-]=C/CCBr
barrier: 2.58 ± 0.02 eV
reaction energy: 2.25 ± 0.03 eV

reactant: COC1=CCC1.[Br-]
product: BrC1=CCC1.C[O-]
barrier: 3.05 ± 0.02 eV
reaction energy: 2.69 ± 0.03 eV

* * *

reactant: NC(=O)C1=CCC1.[Br-]
product: [CH-]=C(CCBr)C(N)=O
barrier: 4.06 ± 0.09 eV
reaction energy: 2.22 ± 0.03 eV

* * *

reactant: COCC1=CCC1.[Br-]
product: [CH-]=C(CCBr)COC
barrier: 2.45 ± 0.02 eV
reaction energy: 2.27 ± 0.03 eV

reactant: COCC1=CCC1.[Br-]
product: C=C1CCC1Br.C[O-]
barrier: 2.55 ± 0.02 eV
reaction energy: 2.13 ± 0.03 eV

reactant: COCC1=CCC1.[Br-]
product: [CH2-]C/C(=C/Br)COC
barrier: 3.44 ± 0.09 eV
reaction energy: 2.90 ± 0.03 eV

reactant: COCC1=CCC1.[Br-]
product: [CH2-]C/C=C(/Br)COC
barrier: 3.82 ± 0.02 eV
reaction energy: 2.83 ± 0.03 eV